Substituent effects on [R]COC with chloride (substitution at carbon), calculated (gas phase, electronic energies; relative to the pair in contact; products in contact; lowest routes found; from a machine-learned potential)

R = difluoromethyl: COCC(F)F.[Cl-] → CCl.[O-]CC(F)F

R,barrier / kcal/mol,reaction energy / kcal/mol
methylsulfinyl,42.0 ± 0.5,33.5 ± 0.5
isopropenyl,39.3 ± 0.5,35.4 ± 0.5
methoxy,39.2 ± 0.5,32.6 ± 0.4
difluoromethyl,41.5 ± 0.5,36.1 ± 0.5
4-aminophenyl,39.1 ± 0.8,34.2 ± 0.8
H,44.4 ± 0.3,42.9 ± 0.3
aminomethyl,39.6 ± 0.4,35.9 ± 0.4
4-methoxyphenyl,37.8 ± 0.8,33.6 ± 0.8
acetyl,46.7 ± 0.5,42.0 ± 0.5
2-oxopropyl,44.3 ± 0.6,39.8 ± 0.6
4-pyridyl,35.5 ± 0.7,30.4 ± 0.7
cyclobutyl,41.9 ± 0.6,38.8 ± 0.6
carboxy,35.0 ± 0.5,30.3 ± 0.5